Isomers, calculated energies in kJ/mol (electronic energies, gas phase; best shapes found; ±3 kJ/mol)

C/C=C(/C)C(BCC)=C=N < C=C(CC)C(BCC)=C=N < CCB1C(=C=N)C1(C)CC
0, 4, 72